Calculated reactions, lowest barriers found (gas phase, no zero-point energy; reactants and products apart; closed-shell steps only; from a machine-learned potential)

reaction, barrier, reaction energy (kcal/mol)
C=Nc1onnc1F>>C=[N+]=C=C(F)/N=N/[O-]  61.5 ± 0.6  57.0 ± 0.6
C=Nc1onnc1F>>FC1=NNOC12C=N2  103.7 ± 0.6  42.1 ± 0.6
N/N=C(/C=S)C1=CC1>>N=NC(C=S)=C1CC1  30.3 ± 0.6  -2.5 ± 0.6
N/N=C(/C=S)C1=CC1>>CC=C=C(C=S)N=N  40.2 ± 0.6  -8.0 ± 0.6
N/N=C(/C=S)C1=CC1>>N=N/C(=C/S)C1=CC1  66.2 ± 0.6  7.5 ± 0.6
N/N=C(/C=S)C1=CC1>>NNC(=C=S)C1=CC1  71.0 ± 2.1  20.7 ± 0.6
C#C[C@@]1(O)NC[C@@H]1C>>C#CC(=O)C(C)CN  37.7 ± 0.6  -14.3 ± 0.6
OCC#C/N=C/CO>>OCC#CNC1CO1  54.8 ± 0.6  16.0 ± 0.6
OCC#C/N=C/CO>>O/C=C/NC#CCO  69.5 ± 0.6  5.7 ± 0.6
OCC#C/N=C/CO>>C=C=C=NC(O)CO  69.5 ± 0.6  0.3 ± 0.6
OCC#C/N=C/CO>>O/C=C/N=C=CCO  77.5 ± 0.6  -11.3 ± 0.6
OCC#C/N=C/CO>>C=C=NC#CCO.O  83.8 ± 0.6  22.1 ± 0.6
OCC#C/N=C/CO>>OC/C=N/C=C1\CO1  84.8 ± 0.6  1.4 ± 0.6
C1CCC2(CC2)SC1>>C=CC1CCCCS1  64.0 ± 0.6  -4.0 ± 0.6
C1CCC2(CC2)SC1>>C/C=C1\CCCCS1  66.5 ± 0.6  -7.1 ± 0.6
C1CCC2(CC2)SC1>>C/C=C1/CCCCS1  68.4 ± 0.6  -8.2 ± 0.6
C1CCC2(CC2)SC1>>CCC1=CCCCS1  72.8 ± 2.1  -8.8 ± 0.6
C1CCC2(CC2)SC1>>S=C1CCCCCC1  85.4 ± 2.1  -6.7 ± 0.6
C1CCC2(CC2)SC1>>C1CC[S+]([C-]2CC2)C1  100.4 ± 2.1  66.4 ± 0.6
C1CCC2(CC2)SC1>>CC1CCSC12CC2  140.7 ± 2.1  3.1 ± 0.6
CC1CC/C(=C\Br)P1>>C[C@@H]1CC[C@@H]2[C@H](Br)P12  54.4 ± 2.1  0.9 ± 0.6
CC1CC/C(=C\Br)P1>>C[C@@H]1CC[C@H]2[C@@H](Br)P12  54.6 ± 2.1  1.1 ± 0.6
CC1CC/C(=C\Br)P1>>C=CCCC(=P)CBr  64.2 ± 0.6  23.3 ± 0.6
CC1CC/C(=C\Br)P1>>C/C=C/C/C(P)=C\Br  71.8 ± 0.6  21.9 ± 0.6
CC1CC/C(=C\Br)P1>>C=C(C)PC(=C)CBr  83.6 ± 2.1  18.9 ± 0.6
CC1CC/C(=C\Br)P1>>Br/C=C1\CCC=P1.C  89.8 ± 2.1  16.1 ± 0.6
CC1CC/C(=C\Br)P1>>C/C=P/C(=C/Br)CC  94.1 ± 0.6  16.1 ± 0.6
CC1CC/C(=C\Br)P1>>C/C=P\C(=C\Br)CC  95.5 ± 0.6  18.1 ± 0.6
O=C=C=C=C=S.O=NC(=O)NF>>O=C(C#CC#[S+])N([O-])C(=O)NF  -2.0 ± 2.2  -28.9 ± 2.2
COC1=CNS1.NCC(=S)CO>>CO[C@@]1([C@](S)(CN)CO)C=NS1  16.4 ± 0.9  -27.5 ± 0.8